Isomers, calculated energies in kcal/mol (electronic energies, gas phase; best shapes found; from a machine-learned potential)

| isomer | energy |
|---|---|
| C#CCOCCl | 0 |
| C=C=COCCl | 1 ± 1 |
| C=C[CH-]/[O+]=C/Cl | 28 ± 2 |

---

| isomer | energy |
|---|---|
| CC1=CNC(Br)N=C1C | 0 |
| CC1=C(C)N=C(Br)NC1 | 7 ± 1 |
| CC1=NC(Br)=NCC1C | 8 ± 1 |
| C[C@@]12C[C@@H]1CNC(Br)=N2 | 17 ± 1 |
| C[C@@H]1[C@H]2NC(Br)=N[C@@]12C | 21 ± 1 |
| C=C(C)/C(C)=N\C(=N)Br | 21 ± 1 |
| CC1=CN[C@@]2(Br)N[C@@]12C | 27 ± 1 |
| CC1=N[C-](Br)[NH+]=CC1C | 33 ± 1 |